Computed reactions and their energies (electronic energies, gas phase; products apart; closed-shell steps only; ±0.6 kcal/mol)

Reactions of C=CCCC(F)C=C
→ FC1=CCCCCC1: reaction energy -19.7 kcal/mol
→ CC1CC=C(F)CC1: reaction energy -25.8 kcal/mol
→ C=C/C=C\CC=C.F: reaction energy +10.9 kcal/mol  (loss of hydrogen fluoride)
→ C=C/C=C/CC=C.F: reaction energy +9.7 kcal/mol  (loss of hydrogen fluoride)
→ C=C=CCCC=C.F: reaction energy +24.6 kcal/mol  (loss of hydrogen fluoride)
→ C=CC[C@H]1[C@H](C)[C@@H]1F: reaction energy +8.3 kcal/mol
→ C=C1[C@@H](C)CC[C@H]1F: reaction energy -19.3 kcal/mol

* * *

Reactions of C=C[C@@H](C[C@@H](C=C)C(C)=O)P(C)C
→ C=CC(C/C(=C\C)C(C)=O)P(C)C: reaction energy -7.3 kcal/mol  ([1,3] hydrogen shift)